Calculated reactions (gas phase, electronic energies; products apart; closed-shell steps only)

C=[C:1]=C(OC)[C@@H:2](C)[O:3][C@H:4](F)Br → C=[CH:1]/C(OC)=[CH:2]/C.F[C:4](Br)=[O:3] (fragmentation): broken C2–O3, C4–H5; formed C1–H5; barrier 41.9 ± 0.8 kcal/mol   reaction energy -14.6 ± 0.8 kcal/mol

C[C@H](O[C@@H](F)Br)[C:2](=C=[CH2:1])[O:3][CH3:4] → C[C@H](O[C@@H](F)Br)[C:2]#C[CH3:1].[O:3]=[CH2:4] (loss of formaldehyde): broken C2–O3, C4–H5; formed C1–H5; barrier 52.1 ± 0.8 kcal/mol   reaction energy +10.2 ± 0.8 kcal/mol

CO[C:2](=C=[CH2:1])[C@@H:3](O[C@@H](F)Br)[CH3:4] → CO[C:2]#C[CH3:1].FC(Br)O[CH:3]=[CH2:4] (fragmentation): broken C2–C3, C4–H5; formed C1–H5; barrier 66.2 ± 0.8 kcal/mol   reaction energy +36.0 ± 0.8 kcal/mol

COC([C@H](C)O[C@H:3](Br)[F:4])=[C:2]=[CH2:1] → COC1=[C:2]([CH2:1][F:4])[C@@H:3](Br)O[C@H]1C (rearrangement): broken C3–F4; formed C1–F4, C2–C3; barrier 79.6 ± 0.8 kcal/mol   reaction energy -29.9 ± 0.8 kcal/mol

C=C=[C:1]([O:2]C)[C@H:3](C)O[C@@H](F)Br → C=C=[C:1]=[C:3](C)OC(F)Br.C[OH:2] (loss of methanol): broken C1–O2, C3–H4; formed O2–H4; barrier 82.8 ± 0.8 kcal/mol   reaction energy +24.4 ± 0.8 kcal/mol

C[C@H]1C[C@@H:1](C)[C@:2]1(C)[NH:3]O → CC(C[CH2:1]C)/[C:2](C)=[N:3]/O (rearrangement): broken C1–C2, N3–H4; formed C1–H4; barrier 67.6 ± 2.1 kcal/mol   reaction energy -16.6 ± 0.6 kcal/mol